[R]C=N with isoprene ([4+2] cycloaddition): computed barriers for 7 substituents R (gas phase, electronic energies; relative to separate molecules; lowest routes found; ±3 kJ/mol)

R = 4-pyridyl: C=CC(=C)C.N=Cc1ccncc1 → CC1=CCC(c2ccncc2)NC1

| R | barrier (kJ/mol) | reaction energy (kJ/mol) |
|---|---|---|
| 4-pyridyl | 81 | -137 |
| dimethylphosphino | 93 | -139 |
| H | 97 | -144 |
| carbamoyl | 104 | -137 |
| fluoromethyl | 106 | -144 |
| fluoro | 120 | -138 |
| methylthio | 128 | -120 |